Computed reactions and their energies (gas phase, electronic energies; reactants and products apart; closed-shell steps only; ±3 kJ/mol)

reaction, reaction energy (kJ/mol)
C=CN(C)C=S.CCC(O)=S -> CCC(=O)SC(C)N(C)C=S | -99
C=CN(C)C=S.CCC(O)=S -> C/C=C(/O)SC(C)N(C)C=S | -17
C=CN(C)C=S.CCC(O)=S -> C=CN(C=S)CC(O)(S)CC | -26
C=C(O)CC(C)(C)F -> C=C(C)C.C=C=O.F | +147
C=C(O)CC(C)(C)F -> CC(=O)CC(C)(C)F | -42
C=C(O)CC(C)(C)F -> C=C(C)CC(=C)O.F | +78
C=C(O)CC(C)(C)F -> C=C(C)F.C=C(C)O | +112
C=C(O)CC(C)(C)F -> C=C=CC(C)(C)F.O | +132
C=C(O)CC(C)(C)F -> C#CCC(C)(C)F.O | +129
C=C(O)CC(C)(C)F -> C=C=O.CC(C)(C)F | +70
CCO[Si@H]1C[C@H]1C -> C=C[SiH](C)OCC | -97
CCO[Si@H]1C[C@H]1C -> C=[Si](CC)OCC | -10
CCO[Si@H]1C[C@H]1C -> C/C=[Si](/C)OCC | -9
O=P(O)(O)OCCCO -> O=P([O-])([OH2+])OCCCO | +148
O=P(O)(O)OCCCO -> C=CCO.O=P(O)(O)O | +80
O=P(O)(O)OCCCO -> C=CCOP(=O)(O)O.O | +71
O=P(O)(O)OCCCO -> OP1(O)(O)OCCCO1 | +45
O=P(O)(O)OCCCO -> O=CCCOP(=O)(O)O.[H][H] | +106
O=P(O)(O)OCCCO -> C=O.CCOP(=O)(O)O | +91
CCC(=O)NC(O)=C(C)C -> CCC(=O)N=C=C(C)C.O | +140
CCC(=O)NC(O)=C(C)C -> C/C=C(\O)NC(O)=C(C)C | +112
CCC(=O)NC(O)=C(C)C -> CC.CC(C)=C(O)N=C=O | +83
NC(N)NC=S.ONCC1C=C1 -> NC(N)N(C=S)/C=C\CCNO | -212
C/N=C/C(=O)F.ClCSC1=CNO1 -> C/N=C/C(=O)N1C=C(SCCl)O1.F | -23
C/N=C1/OC(C)CN1C -> C=CCN(C)C(=O)NC | -40
C/N=C1/OC(C)CN1C -> C.C=NC1=NCC(C)O1 | +40